Computed activation energies (gas phase, electronic energies; relative to separate molecules; ±3 kJ/mol)

C#CC/C=C/C#N.c1ccncc1
1. C#CC/C=C/C1=N[C@H]2C=C[C@@H]1N=C2; barrier 184 kJ/mol  ([4+2] cycloaddition)
2. C#CC[C@H]1C=C=N[C@@H]2C=CN=C[C@@H]21; barrier 252 kJ/mol  ([4+2] cycloaddition)
3. C#CCC=C=C=NC1C=CC=NC1; barrier 313 kJ/mol  (addition)

N#C/C=C\[SiH3].c1ccncc1
1. N#C[C@H]1[C@@H]2C=C[C@@H](N=C2)[C@H]1[SiH3]; barrier 112 kJ/mol  ([4+2] cycloaddition)
2. [SiH3]/C=C\C1=N[C@H]2C=C[C@@H]1C=N2; barrier 170 kJ/mol  ([4+2] cycloaddition)
3. N#C/C=C\[SiH2]C1C=CCC=N1; barrier 180 kJ/mol  (addition)
4. [SiH3][C@H]1C=C=N[C@H]2C=CC=N[C@@H]12; barrier 243 kJ/mol  ([4+2] cycloaddition)
5. [SiH3][C@H]1C=C=N[C@@H]2N=CC=C[C@@H]21; barrier 243 kJ/mol  ([4+2] cycloaddition)
6. [SiH3][C@H]1C=C=N[C@@H]2C=NC=C[C@H]12; barrier 250 kJ/mol  ([4+2] cycloaddition)
7. N=C=CC([SiH3])c1cccnc1; barrier 285 kJ/mol  (addition)
8. [SiH3]C=C=C=NC1C=NC=CC1; barrier 302 kJ/mol  (addition)